Calculated barriers (gas phase, electronic energies; relative to separate molecules; closed-shell steps only)

C=CC=C=C(CC)OC

| product | barrier (kJ/mol) |
|---|---|
| CC/C(OC)=C1\C=CC1 | 180 ± 2 |
| C=CCC#CCC.C=O | 229 ± 2 |
| C/C=C\C1=C(OC)C1C | 250 ± 2 |

CPF.CSC(C)C

| product | barrier (kJ/mol) |
|---|---|
| CSC(C)CP(C)F.[H][H] | 322 ± 2 |
| C.CC(C)SP(C)F | 322 ± 9 |
| C.CSC(C)(C)PF | 333 ± 2 |

CC(C)[C@H](C)[C@H](C)F

| product | barrier (kJ/mol) |
|---|---|
| C/C=C(/C)C(C)C.F | 251 ± 2 |
| C=CC(C)F.CCC | 488 ± 2 |

C[C@]1(CO)N[C@@H]1CO

| product | barrier (kJ/mol) |
|---|---|
| CC(CO)C(=N)CO | 273 ± 9 |
| C/C(CO)=N/CCO | 280 ± 2 |
| C/C(=C\O)C(N)CO | 309 ± 2 |
| C/C(=C/O)C(N)CO | 322 ± 2 |
| CC(N)(/C=C\O)CO | 329 ± 2 |
| C=O.CC1(CO)CN1 | 354 ± 2 |

CC(C)(O)C(N)CO

| product | barrier (kJ/mol) |
|---|---|
| C=C(C)C(N)CO.O | 275 ± 2 |
| CC(C)(O)C([NH3+])[CH-]O | 300 ± 2 |
| CC(C)(O)CC(N)O | 409 ± 2 |
| C=O.CC(C)(O)CN | 415 ± 2 |

CS(=O)C/N=[C-]/SO

| product | barrier (kJ/mol) |
|---|---|
| N#CS[O-].[CH2-][S+](C)O | 182 ± 9 |

C#COC1=CON1F.CP12=NC1C2O

| product | barrier (kJ/mol) |
|---|---|
| C=C(OC1=CON1F)OC1C2N=P21C | 186 ± 4 |

CC(C)=CN=O.N#CC12OP1S2

| product | barrier (kJ/mol) |
|---|---|
| C=C(C)[C@H](N=O)C(=N)[C@@]12OP1S2 | 144 ± 4 |